Easiest reactions found, calculated (gas phase, electronic energies; reactants and products apart; closed-shell steps only; machine-learned potential)

**OCC(F)(S)S**
  F.OCC(=S)S   barrier 37 ± 1 kcal/mol   ΔE 4 ± 1 kcal/mol  (loss of hydrogen fluoride)
  OCC(F)=S.S   barrier 41 ± 1 kcal/mol   ΔE 12 ± 1 kcal/mol  (loss of hydrogen sulfide)
  OC[C-](F)[SH+]S   barrier 65 ± 1 kcal/mol   ΔE 49 ± 1 kcal/mol  ([1,2] shift of a group)
  OC(F)(S)CS   barrier 78 ± 1 kcal/mol   ΔE -9 ± 1 kcal/mol
  CO.FC(=S)S   barrier 83 ± 1 kcal/mol   ΔE 18 ± 1 kcal/mol  (loss of methanol)

* * *

**C=CC(=C)OC.C=CC=O**
  COC1=CCCC(C=O)C1   barrier 19 ± 1 kcal/mol   ΔE -42 ± 1 kcal/mol  ([4+2] cycloaddition)
  COC1=CCC(C=O)CC1   barrier 20 ± 1 kcal/mol   ΔE -42 ± 1 kcal/mol  ([4+2] cycloaddition)
  C=CC1CC=C(OC)CO1   barrier 35 ± 1 kcal/mol   ΔE -19 ± 1 kcal/mol  ([4+2] cycloaddition)
  C=CC1(OC)CC=COC1   barrier 35 ± 1 kcal/mol   ΔE -19 ± 1 kcal/mol  ([4+2] cycloaddition)
  C=C(C/C=C\O)C(=C)OC   barrier 43 ± 1 kcal/mol   ΔE -15 ± 1 kcal/mol  (addition)
  C=C=C(CC(C)C=O)OC   barrier 45 ± 1 kcal/mol   ΔE -8 ± 1 kcal/mol  (addition)
  C=CC(C)(CC=C=O)OC   barrier 49 ± 1 kcal/mol   ΔE -16 ± 1 kcal/mol  (addition)
  C=C=COCCC(=C)OC   barrier 57 ± 1 kcal/mol   ΔE 10 ± 1 kcal/mol  (addition)

* * *

**CC(C)(C)/C=C/C=O.Cl**
  CC(C)(C)C(Cl)/C=C\O   barrier 10 ± 1 kcal/mol   ΔE -8 ± 1 kcal/mol  (addition)
  CC(C)(C)/C=C/C(O)Cl   barrier 27 ± 1 kcal/mol   ΔE -6 ± 1 kcal/mol  (addition)
  C=CC(C)(C)C.O=CCl   barrier 54 ± 1 kcal/mol   ΔE 7 ± 1 kcal/mol
  C.C=C(C)/C=C/C=O.Cl   barrier 75 ± 1 kcal/mol   ΔE 17 ± 1 kcal/mol  (loss of methane)

* * *

**CC#CCN.CC(=O)O**
  C/C=C(\CN)OC(C)=O   barrier 32 ± 1 kcal/mol   ΔE -24 ± 1 kcal/mol  (addition)
  C=C=C(CN)C(C)(O)O   barrier 42 ± 1 kcal/mol   ΔE 0 ± 1 kcal/mol  (addition)
  CC(=O)O/C(C)=C/CN   barrier 51 ± 1 kcal/mol   ΔE -24 ± 1 kcal/mol  (addition)
  CC(=C=CN)OC(C)O   barrier 53 ± 1 kcal/mol   ΔE 6 ± 1 kcal/mol  (addition)

* * *

**C=P.O=C/C=C\C1CCC1**
  CPC(C=O)C=C1CCC1   barrier 19 ± 1 kcal/mol   ΔE -28 ± 1 kcal/mol  (addition)
  C=PC(CC=O)C1CCC1   barrier 27 ± 1 kcal/mol   ΔE -24 ± 1 kcal/mol  (addition)
  C=PC(/C=C/O)C1CCC1   barrier 54 ± 1 kcal/mol   ΔE -17 ± 1 kcal/mol  (addition)

* * *

**CC(=O)C1(O)CCCC1**
  CC(=O)C1=CCCC1.O   barrier 69 ± 1 kcal/mol   ΔE 12 ± 1 kcal/mol  (loss of water)
  C=CCC/C(O)=C(/C)O   barrier 71 ± 1 kcal/mol   ΔE 32 ± 1 kcal/mol
  C.O=C1CCCC1.[C-]#[O+]   barrier 72 ± 1 kcal/mol   ΔE 14 ± 1 kcal/mol
  CC=O.OC1=CCCC1   barrier 78 ± 1 kcal/mol   ΔE 28 ± 1 kcal/mol  (loss of acetaldehyde)
  C=CO.O=C1CCCC1   barrier 86 ± 1 kcal/mol   ΔE 26 ± 1 kcal/mol
  O=CCC1(O)CCCC1   barrier 89 ± 2 kcal/mol   ΔE 9 ± 1 kcal/mol
  CCCCC(=O)C(C)=O   barrier 92 ± 1 kcal/mol   ΔE 7 ± 1 kcal/mol

* * *

**C=C(C)C(=O)C(CO)NO**
  C=C(C)/C(O)=C/NO.C=O   barrier 43 ± 1 kcal/mol   ΔE 27 ± 1 kcal/mol  (loss of formaldehyde)
  C=C(C)C(=O)C(=N)CO.O   barrier 60 ± 1 kcal/mol   ΔE -27 ± 1 kcal/mol  (loss of water)

* * *

**BC.O=C/C=C/OC(F)(F)F**
  CBC(C=O)COC(F)(F)F   barrier 0 ± 1 kcal/mol   ΔE -34 ± 1 kcal/mol  (addition)
  B[C@H](OC(F)(F)F)[C@H](C)C=O   barrier 23 ± 1 kcal/mol   ΔE -18 ± 1 kcal/mol
  CB[C@H]1CO[C@@H]1OC(F)(F)F   barrier 31 ± 1 kcal/mol   ΔE -18 ± 1 kcal/mol